Easiest reactions found, calculated (electronic energies, gas phase; products apart; from a machine-learned potential, ±0.6 kcal/mol)

C=C/C(=C\C#N)OC
* COC1=CCC1C#N, barrier 48.2 kcal/mol; ΔE = 11.7 kcal/mol
* C=O.CC=C=CC#N, barrier 69.1 kcal/mol; ΔE = 31.5 kcal/mol
* C=CC(=O)C(C)C#N, barrier 74.4 kcal/mol; ΔE = -13.8 kcal/mol
* C=C=C(C=C=N)OC, barrier 78.8 kcal/mol; ΔE = 44.8 kcal/mol
* C=C=C(CC#N)OC, barrier 84.5 kcal/mol; ΔE = 21.3 kcal/mol